Easiest reactions found, calculated (gas phase, electronic energies; reactants and products apart; closed-shell steps only; machine-learned potential)

C#C[C@H](P)[C@@H](F)COP

| product | reaction energy (kcal/mol) | barrier (kcal/mol) |
|---|---|---|
| C=C1P[C@@H]1[C@@H](F)COP | -9.1 ± 0.6 | 61.9 ± 2.1 |
| C=C=CP.F/C=C/OP | 26.8 ± 0.6 | 64.9 ± 0.6 |
| C#C/C(P)=C\COP.F | 10.3 ± 0.6 | 65.5 ± 0.6 |
| C#CC(P)/C=C/OP.F | 12.4 ± 0.6 | 69.7 ± 0.6 |

C=C1C=NC1CN

| product | reaction energy (kcal/mol) | barrier (kcal/mol) |
|---|---|---|
| C=C=C/N=C/CN | 6.7 ± 0.5 | 37.9 ± 0.5 |
| C=C1C=NC1.C=N | 25.5 ± 0.5 | 58.5 ± 0.6 |
| C[C@]12C=N[C@H]1CN2 | 8.1 ± 0.5 | 65.4 ± 2.1 |
| C=CC1CNC=N1 | -25.6 ± 0.5 | 72.4 ± 0.5 |
| C=N.CC1=CN=C1 | 56.3 ± 0.5 | 76.8 ± 0.5 |
| [C-]#[N+]C(C=C)CN | -6.6 ± 0.5 | 81.1 ± 0.5 |
| CC1=CN=C1CN | 26.9 ± 0.5 | 89.0 ± 0.5 |

CC1=C(Br)PC1.N=CC1(Cl)CS1

| product | reaction energy (kcal/mol) | barrier (kcal/mol) |
|---|---|---|
| CC1=CP[C@]1(Br)[C@@H](N)[C@]1(Cl)CS1 | -21.3 ± 0.8 | 29.7 ± 0.8 |

CN1[C@H]2C(O)[C@@H]21

| product | reaction energy (kcal/mol) | barrier (kcal/mol) |
|---|---|---|
| C/N=C/C=C\O | -51.9 ± 0.4 | 27.5 ± 0.4 |
| C=N[C@@H]1C[C@H]1O | -36.5 ± 0.4 | 74.5 ± 0.4 |

C#CC[Si](C)(N)Cl

| product | reaction energy (kcal/mol) | barrier (kcal/mol) |
|---|---|---|
| C=C=C[Si](C)(N)Cl | -2.5 ± 0.5 | 40.5 ± 0.5 |
| C=C=C.C[Si](=N)Cl | 54.6 ± 0.5 | 56.9 ± 0.5 |
| C=C=C.C=[Si](N)Cl | 60.6 ± 0.5 | 67.2 ± 0.5 |
| C#CC[Si](C)=N.Cl | 79.8 ± 0.5 | 73.9 ± 0.5 |
| C[Si]1(N)C/C1=C/Cl | 46.4 ± 0.5 | 75.7 ± 0.5 |
| C#CC[Si](=C)N.Cl | 81.7 ± 0.5 | 78.3 ± 0.5 |

CC=C=CC(F)(F)F

| product | reaction energy (kcal/mol) | barrier (kcal/mol) |
|---|---|---|
| C=C/C=C\C(F)(F)F | -11.6 ± 0.6 | 70.8 ± 0.6 |
| CC#CC=C(F)F.F | 24.9 ± 0.6 | 74.8 ± 0.6 |
| CC=C=C=C(F)F.F | 40.6 ± 0.6 | 82.3 ± 0.6 |
| C/C=C1/C(F)C1(F)F | 30.6 ± 0.6 | 87.9 ± 0.6 |

CC1=NC(Cl)C1=O

| product | reaction energy (kcal/mol) | barrier (kcal/mol) |
|---|---|---|
| CC(=C=O)/N=C/Cl | 6.2 ± 0.5 | 30.0 ± 0.5 |
| CC#N.O=C=CCl | 8.8 ± 0.5 | 38.5 ± 0.5 |
| CC1(Cl)N=CC1=O | 2.8 ± 0.5 | 50.1 ± 0.5 |
| C=C1N2[C@H](Cl)[C@@]12O | 44.8 ± 0.5 | 72.2 ± 0.5 |
| C=C1NC(Cl)C1=O | 4.4 ± 0.5 | 78.4 ± 0.5 |

FC(F)(F)OC=C=CCOc1ccccc1

| product | reaction energy (kcal/mol) | barrier (kcal/mol) |
|---|---|---|
| C=C/C(=C\OC(F)(F)F)C1C=CC=CC1=O | -9.7 ± 1.1 | 33.8 ± 1.1 |

C[C-]1[S+]2OC12C.O=CC1CCO1

| product | reaction energy (kcal/mol) | barrier (kcal/mol) |
|---|---|---|
| C=C1SO[C@]1(C)[C@@H](O)[C@H]1CCO1 | -16.8 ± 0.8 | 32.8 ± 0.8 |

COC[C@H]1C(=O)[C@@]1(Br)/C=C\O

| product | reaction energy (kcal/mol) | barrier (kcal/mol) |
|---|---|---|
| COC/C=C(O)/C(Br)=C\C=O | -23.9 ± 0.8 | 12.1 ± 0.8 |
| Br.COCC1C(=O)/C1=C\C=O | 19.8 ± 0.8 | 28.0 ± 0.8 |
| CO/C=C\C(=O)/C(Br)=C\CO | -22.3 ± 0.8 | 35.6 ± 0.8 |

C/N=C(/N)C(=O)C#N

| product | reaction energy (kcal/mol) | barrier (kcal/mol) |
|---|---|---|
| C=N/C(N)=C(\O)C#N | 1.6 ± 0.6 | 35.5 ± 0.6 |
| CNC(=N)C(=O)C#N | -7.4 ± 0.6 | 46.6 ± 0.6 |
| C=NC(=N)C(O)C#N | 6.5 ± 0.6 | 49.4 ± 0.6 |
| C/N=C1/NC1(O)C#N | 32.0 ± 0.6 | 59.4 ± 2.1 |
| CN=C=N.N#CC=O | 22.8 ± 0.6 | 77.8 ± 0.6 |

C[C@]1(O)NCCO[C@@H]1N

| product | reaction energy (kcal/mol) | barrier (kcal/mol) |
|---|---|---|
| CC(=O)C(N)OCCN | 11.2 ± 0.7 | 47.7 ± 0.6 |
| CC(O)(C=N)NCCO | 13.9 ± 0.6 | 60.8 ± 0.6 |
| CC1=NCCOC1N.O | 13.8 ± 0.6 | 63.3 ± 0.6 |
| C=C(O)C(N)OCCN | 21.2 ± 0.7 | 75.7 ± 0.6 |